Substituent effects on [R]C=C=C with chloride (addition), computed (gas phase, electronic energies; relative to the pair in contact; lowest routes found)

R = cyano: C=C=CC#N.[Cl-] → C=C(Cl)[CH-]C#N

| R | barrier (kJ/mol) | reaction energy (kJ/mol) |
|---|---|---|
| nitro | 37 ± 2 | -29 ± 2 |
| acetyl | 46 ± 2 | -8 ± 2 |
| cyano | 49 ± 2 | 16 ± 2 |
| methylsulfonyl | 50 ± 2 | 25 ± 2 |
| 4-(trifluoromethyl)phenyl | 59 ± 4 | 29 ± 4 |
| ethynyl | 72 ± 2 | 45 ± 2 |
| difluoromethyl | 74 ± 2 | 62 ± 2 |
| fluoromethyl | 86 ± 2 | 71 ± 2 |
| H | 93 ± 1 | 89 ± 1 |
| oxiranyl | 93 ± 2 | 85 ± 2 |
| dimethylphosphino | 94 ± 2 | 80 ± 2 |
| isopropenyl | 94 ± 2 | 68 ± 2 |
| methylthio | 96 ± 2 | 74 ± 2 |
| chloro | 96 ± 1 | 80 ± 2 |
| dihydroxyboryl | 102 ± 2 | 90 ± 2 |
| methoxymethyl | 102 ± 2 | 91 ± 2 |
| cyclobutyl | 115 ± 2 | 107 ± 2 |
| allyl | 119 ± 2 | 103 ± 2 |
| benzyl | 132 ± 3 | 112 ± 3 |